Lowest calculated barriers found (electronic energies, gas phase; reactants and products apart; closed-shell steps only)

From C=NC(N)(Cl)O/C=C\CC
1. C=NC(=N)O/C=C\CC.Cl; barrier 10.2 ± 0.7 kcal/mol, reaction energy 6.7 ± 0.7 kcal/mol
2. C=NC(=N)Cl.CCCC=O; barrier 37.4 ± 0.7 kcal/mol, reaction energy 5.0 ± 0.7 kcal/mol

* * *

From CSC(=N)C(C)=N
1. CC#N.CS[C]N; barrier 45.4 ± 0.5 kcal/mol, reaction energy 35.9 ± 0.5 kcal/mol
2. CC(=N)C#N.CS; barrier 61.9 ± 0.5 kcal/mol, reaction energy 14.5 ± 0.5 kcal/mol
3. C=C(N)C(=N)SC; barrier 69.3 ± 0.5 kcal/mol, reaction energy 3.4 ± 0.5 kcal/mol
4. CC#N.CS.[C-]#[NH+]; barrier 69.7 ± 0.5 kcal/mol, reaction energy 36.6 ± 0.5 kcal/mol
5. C.CSC(=N)C#N; barrier 105.5 ± 0.5 kcal/mol, reaction energy 11.3 ± 0.5 kcal/mol

* * *

From C=C(OC)C(C)C(C)=C=S
1. CO[C@@]12CC(=S)[C@]1(C)[C@H]2C; barrier 20.5 ± 0.7 kcal/mol, reaction energy 7.2 ± 0.7 kcal/mol
2. CC(=C=S)[C@@H](C)[C@H]1CCO1; barrier 85.0 ± 0.7 kcal/mol, reaction energy 3.8 ± 0.7 kcal/mol

* * *

From C=N[C@@H](C)[C@]1(CF)CCO1
1. C/C=N\C.FCC1=CCO1; barrier 65.3 ± 0.7 kcal/mol, reaction energy 33.8 ± 0.7 kcal/mol
2. C=C.C=NC(C)C(=O)CF; barrier 67.2 ± 0.7 kcal/mol, reaction energy 9.1 ± 0.7 kcal/mol
3. C=NC(C)C(=C)CF.C=O; barrier 67.3 ± 0.8 kcal/mol, reaction energy 15.1 ± 0.7 kcal/mol
4. C=N[C@@H](C)[C@]1(CF)[CH-]C[OH+]1; barrier 94.2 ± 0.7 kcal/mol, reaction energy 87.0 ± 0.7 kcal/mol
5. C=C[C@@](O)(CF)[C@H](C)N=C; barrier 96.1 ± 0.7 kcal/mol, reaction energy -6.7 ± 0.7 kcal/mol

* * *

From FC1CC=C1Br.NC/C(S)=C\F
1. NCC(=S)[C@@H](F)[C@@H]1C[C@H](F)[C@H]1Br; barrier 20.2 ± 0.9 kcal/mol, reaction energy -36.3 ± 0.8 kcal/mol
2. NCC(=S)[C@@H](F)[C@]1(Br)CC[C@@H]1F; barrier 21.8 ± 0.8 kcal/mol, reaction energy -30.8 ± 0.8 kcal/mol
3. NCC(=S)[C@@H](F)[C@H]1C[C@H](F)[C@@H]1Br; barrier 22.8 ± 0.8 kcal/mol, reaction energy -32.9 ± 0.8 kcal/mol
4. NCC(=S)[C@@H](F)[C@]1(Br)CC[C@H]1F; barrier 24.6 ± 0.9 kcal/mol, reaction energy -32.0 ± 0.8 kcal/mol
5. NCC(=S)[C@@H](F)[C@@H]1C[C@@H](F)[C@H]1Br; barrier 25.9 ± 0.8 kcal/mol, reaction energy -32.0 ± 0.8 kcal/mol
6. NC[C@@H](S)[C@@H](F)[C@@]1(Br)C=C[C@H]1F; barrier 35.7 ± 0.8 kcal/mol, reaction energy -27.6 ± 0.8 kcal/mol
7. NC[C@@](S)(CF)[C@H]1CC(F)=C1Br; barrier 38.5 ± 0.8 kcal/mol, reaction energy -25.8 ± 0.8 kcal/mol

* * *

From CC1(C)C(=N)C2=C1C2
1. CC(C)=C1CC1=C=N; barrier 25.4 ± 0.6 kcal/mol, reaction energy -41.4 ± 0.6 kcal/mol
2. C=C(C)C1CC1=C=N; barrier 57.5 ± 2.1 kcal/mol, reaction energy -46.9 ± 0.6 kcal/mol

* * *

From C=C=NC#CCC=C
1. C=C1CC2CC2=C=N1; barrier 39.9 ± 0.6 kcal/mol, reaction energy 9.3 ± 0.6 kcal/mol
2. C=C=N[C][C@]12C[C@H]1C2; barrier 57.3 ± 0.6 kcal/mol, reaction energy 35.1 ± 0.6 kcal/mol
3. C=C=N[C]/C=C\C=C; barrier 61.8 ± 0.6 kcal/mol, reaction energy 11.5 ± 0.6 kcal/mol
4. C#C.C=C=CN=C=C; barrier 67.5 ± 0.6 kcal/mol, reaction energy 35.1 ± 0.6 kcal/mol
5. C=CC=C=C=NC=C; barrier 70.3 ± 0.6 kcal/mol, reaction energy -11.1 ± 0.6 kcal/mol
6. C#CN=C=CCC=C; barrier 72.7 ± 0.6 kcal/mol, reaction energy 3.4 ± 0.6 kcal/mol
7. C=C=N[C]C1CC1=C; barrier 85.8 ± 0.6 kcal/mol, reaction energy 33.2 ± 0.6 kcal/mol

* * *

From C#CP(N)/C(=C\N)C(C)(C)N
1. C#C/P=C(/C=N)C(C)(C)N.N; barrier 33.0 ± 0.8 kcal/mol, reaction energy 30.0 ± 0.8 kcal/mol
2. CC1(C)NC=CP(N)/C1=C\N; barrier 76.3 ± 0.8 kcal/mol, reaction energy -31.4 ± 0.8 kcal/mol
3. C#CP(N)/C=C\N.CC(C)=N; barrier 77.2 ± 0.8 kcal/mol, reaction energy 16.2 ± 0.8 kcal/mol

* * *

From CC(=C=O)C1=CCN1N
1. C=CC1=N[NH2+]C([O-])=C1C; barrier 20.2 ± 0.7 kcal/mol, reaction energy -30.2 ± 0.6 kcal/mol
2. C=C/C(=N/N)C(C)=C=O; barrier 20.4 ± 0.6 kcal/mol, reaction energy -17.8 ± 0.6 kcal/mol
3. C/C(C(N)=O)=C1\C2CN12; barrier 26.2 ± 0.7 kcal/mol, reaction energy -20.7 ± 0.6 kcal/mol
4. CC1=C2C(CN2N)C1=O; barrier 30.2 ± 0.6 kcal/mol, reaction energy 18.2 ± 0.7 kcal/mol
5. CC1=C(O)NN2CC=C12; barrier 50.2 ± 0.6 kcal/mol, reaction energy 0.5 ± 0.6 kcal/mol
6. CC1C(=O)NN2CC=C12; barrier 58.3 ± 0.6 kcal/mol, reaction energy -20.5 ± 0.6 kcal/mol

* * *

From C=CCC1CS1.CCN(N)SN
1. C=CCC(CS)NN(CC)SN; barrier 47.4 ± 0.8 kcal/mol, reaction energy -20.6 ± 0.8 kcal/mol
2. CCN(N)SN[C@@H](C)C[C@H]1CS1; barrier 59.4 ± 0.8 kcal/mol, reaction energy -22.2 ± 0.8 kcal/mol

* * *

From C=C(C)C(C)/C=C/CC
1. C=C1C[C@@H](CC)C[C@@H]1C; barrier 68.7 ± 2.0 kcal/mol, reaction energy -15.1 ± 0.4 kcal/mol
2. C#CC.C/C=C\CCC; barrier 73.2 ± 0.4 kcal/mol, reaction energy 37.2 ± 0.4 kcal/mol
3. CC[C@@H]1C=C(C)[C@@H](C)C1; barrier 103.8 ± 0.5 kcal/mol, reaction energy -18.5 ± 0.4 kcal/mol

* * *

From NC1=CON1CCl
1. N/C(C=O)=N\CCl; barrier 17.7 ± 0.5 kcal/mol, reaction energy -68.5 ± 0.5 kcal/mol
2. N/C(C=O)=N/CCl; barrier 22.9 ± 2.1 kcal/mol, reaction energy -62.3 ± 0.5 kcal/mol